[1,4] shift of a group: 4 computed examples (electronic energies, gas phase; closed-shell steps only; from a machine-learned potential)

barrier, reaction energy in kcal/mol
- CS/C=N\N → C[NH2+]/N=C\[S-]: 55.8 ± 0.3, +6.9 ± 0.3
- CO/C=N\N → C[NH2+]/N=C\[O-]: 54.1 ± 0.4, -2.9 ± 0.4
- N/N=C\C1CC1 → C1=C[N-][NH2+]CC1: 76.5 ± 0.4, +14.7 ± 0.4
- CCC#CN(OCl)C1=NCC1 → CCC(Cl)=C=[N+]([O-])C1=NCC1: 17.5 ± 0.8, -28.3 ± 0.8